Lowest calculated barriers found (gas phase, no zero-point energy; products apart; closed-shell steps only; machine-learned potential)

# C=Cc1ccc(C=C)cc1

| product | reaction energy (kcal/mol) | barrier (kcal/mol) |
|---|---|---|
| C=CC1=CC2CC=C2C=C1 | 44 ± 1 | 60 ± 1 |
| C#C.C=Cc1ccccc1 | 42 ± 1 | 115 ± 1 |


# C=Cc1ccc(C2CC2)cc1

| product | reaction energy (kcal/mol) | barrier (kcal/mol) |
|---|---|---|
| C=Cc1ccc(/C=C/C)cc1 | -10 ± 1 | 63 ± 2 |
| C=CCc1ccc(C=C)cc1 | -5 ± 1 | 63 ± 2 |
| C=CC1C=CC(=C2CC2)C=C1 | 40 ± 1 | 105 ± 1 |


# CS(=O)c1ccc(OC(F)(F)F)cc1

| product | reaction energy (kcal/mol) | barrier (kcal/mol) |
|---|---|---|
| [CH2-][S+](O)c1ccc(OC(F)(F)F)cc1 | 30 ± 1 | 51 ± 1 |
| C[S+]1OC2(OC(F)(F)F)C=C[C-]1C=C2 | 76 ± 1 | 83 ± 1 |


# CC(=O)Nc1ccc(C#N)cc1

| product | reaction energy (kcal/mol) | barrier (kcal/mol) |
|---|---|---|
| C.N#Cc1ccc(N=C=O)cc1 | 17 ± 1 | 84 ± 1 |